Ring opening, calculated (gas phase, electronic energies; closed-shell steps only)

reaction energy, barrier in kcal/mol
O=C1CCC2=C(OO2)S1 | O=C1CCC(=O)C(=O)S1 | -99.1 ± 0.6 | 8.2 ± 2.1
NC1(Cl)C=CN1OS | N/C(Cl)=C\C=N\OS | -30.8 ± 0.6 | 12.9 ± 0.6
C=NC1=C(C)C(NC)C1 | C=NC(=C)/C(C)=C/NC | -8.3 ± 0.6 | 26.6 ± 0.6
CCC1=NNC1(C)O | CC/C(N=N)=C(/C)O | -4.6 ± 0.6 | 28.0 ± 0.6
C=NC1(S)CS1 | C=NC(=[SH+])C[S-] | 34.5 ± 0.4 | 35.5 ± 2.1
OC1=C[C@@H](F)[C@H]1O | O/C=C(O)/C=C\F | -7.2 ± 0.5 | 38.0 ± 0.5
CCC(C)(C)C1(C)OP1 | CCC(C)(C)/C(C)=[PH+]/[O-] | -4.8 ± 0.6 | 38.0 ± 2.1
C=C1CC=C1PCl | C=C=C(C=C)PCl | 2.1 ± 0.5 | 38.9 ± 0.5
CC1=N[C@@H]2CCNO[C@]12C | CC1=C(\C)ONCC\C=N\1 | 16.7 ± 0.7 | 39.3 ± 0.7
C=C=C(O)C1=C(N)CC1(C)Br | C=C=C(O)/C(C(=C)N)=C(/C)Br | 6.3 ± 0.8 | 39.7 ± 0.8
CC1=N[C@@H]2CCNO[C@]12C | CC1=C(/C)ONCC/C=N\1 | 22.6 ± 0.7 | 41.2 ± 0.7
C[C@@H]1[C@H]2O[C@@]2(Br)C1(C)C | CC1C=[O+][C-](Br)C1(C)C | 19.0 ± 0.6 | 44.9 ± 2.1
N/C=N/[C@@H]1N[C@@]1(Cl)CBr | N/C=N/[CH-]/[NH+]=C(/Cl)CBr | 16.0 ± 0.7 | 45.0 ± 0.7
NNC1(O)CN1 | [CH2-]/[NH+]=C(/O)NN | 30.4 ± 0.4 | 46.5 ± 0.4
O=C(Cl)C1CC=NN1 | C=C/N=[NH+]/C=C(/[O-])Cl | 28.4 ± 0.6 | 65.9 ± 2.1